Calculated relative energies of isomers, kcal/mol (gas phase, electronic energies; best shapes found; ±0.4 kcal/mol)

isomer,energy
O=CNCC[SiH3],0.0
OCN1CC[SiH2]1,6.9
O/C=N/CC[SiH3],11.0

---

isomer,energy
C=CN/C(Cl)=N/C(F)=S,0.0
N=C/C=C(Cl)\N=C(\F)S,8.4
N=C/C=C(Cl)/N=C(/F)S,8.5
F/C(S)=N/C1(Cl)C=CN1,28.6
F/C([S-])=N/C1(Cl)C=C[NH2+]1,31.8

---

isomer,energy
C=C1CCOCC1C,0.0
C=C(CC)C(C)C=O,1.5
C=C(CC=O)C(C)C,2.5
C=C1CCOC1CC,2.7
C=CC(=C)C(C)CO,10.6

---

isomer,energy
C[C@H]1C[C@@H](Cl)CO1,0.0
C=C(Cl)CC(C)O,6.3
C=CCC(Cl)CO,10.2

---

isomer,energy
C=CC(=N)C(O)C=N,0.0
C=CC1=NNCC1O,5.2
C=C=C1NNCC1O,33.1
C=C=CNNCC=O,43.9
CC#CNNCC=O,45.5

---

isomer,energy
CC1=CSCC1,0.0
C/C=C(/C)C=S,13.5
C=CC(C)C=S,21.5
CC1(C=S)CC1,21.7
CC1C=[S+][CH-]C1,38.8
CC1[C]SCC1,42.4